Easiest reactions found, calculated (gas phase, electronic energies; reactants and products apart; closed-shell steps only)

# C=CC=C=C=N.C=C[SiH](C)C
→ C[SiH](C)C1CCC=CC1=C=N: ΔE -246 ± 3 kJ/mol, barrier 64 ± 3 kJ/mol  ([4+2] cycloaddition)
→ C[SiH](C)C1CC=CC(=C=N)C1: ΔE -241 ± 3 kJ/mol, barrier 72 ± 3 kJ/mol  ([4+2] cycloaddition)
→ C=C[Si](C)(C)C(=C=N)/C=C\C: ΔE -211 ± 3 kJ/mol, barrier 110 ± 3 kJ/mol  (addition)
→ C=C[C@@H]1C#CN[C@@H]([SiH](C)C)C1: ΔE 31 ± 3 kJ/mol, barrier 160 ± 3 kJ/mol  ([4+2] cycloaddition)
→ C=CC=C=C(N)[Si](C)(C)C=C: ΔE -162 ± 3 kJ/mol, barrier 169 ± 9 kJ/mol  (addition)


# C=CN(CCCl)[SiH2]N
→ C/C=N/[SiH2]N.C=CCl: ΔE 95 ± 2 kJ/mol, barrier 260 ± 2 kJ/mol
→ C/C=N\[SiH2]N.C=CCl: ΔE 105 ± 2 kJ/mol, barrier 278 ± 2 kJ/mol
→ [CH-]=C[NH+](CCCl)[SiH2]N: ΔE 314 ± 2 kJ/mol, barrier 334 ± 2 kJ/mol  ([1,3] hydrogen shift)
→ ClCCN1CCN[SiH2]1: ΔE 11 ± 2 kJ/mol, barrier 393 ± 2 kJ/mol


# C1=CN2CC=NC(=C1)S2
→ S=C1/C=C\C=N\C/C=N\1: ΔE -56 ± 3 kJ/mol, barrier 85 ± 3 kJ/mol  (ring opening)
→ C=C/N=c1/cccns1: ΔE -158 ± 3 kJ/mol, barrier 98 ± 3 kJ/mol  (ring opening)
→ C1=C[C@@H]2[C@H]3CN2SC1=N3: ΔE 164 ± 3 kJ/mol, barrier 180 ± 3 kJ/mol  (ring closure (ring of 4))
→ C1=CN2C=CN=C(C1)S2: ΔE -42 ± 3 kJ/mol, barrier 195 ± 3 kJ/mol  ([1,5] hydrogen shift)


# C/C(Br)=C(/C)C1CC1
→ C/C=C/C(C)=C(\C)Br: ΔE -47 ± 2 kJ/mol, barrier 257 ± 9 kJ/mol


# C=CC(OC#N)c1ccccc1
→ O=C=NC/C=C/c1ccccc1: ΔE -116 ± 4 kJ/mol, barrier 60 ± 4 kJ/mol  ([3,3] sigmatropic shift)
→ O=C=NC/C=C\c1ccccc1: ΔE -108 ± 4 kJ/mol, barrier 75 ± 4 kJ/mol  ([3,3] sigmatropic shift)
→ C=C/C(OC#N)=C1/C=CC=CC1: ΔE 112 ± 4 kJ/mol, barrier 377 ± 4 kJ/mol  (hydrogen shift)


# C=C(CC)C1(O)CC1
→ CCC1=C(O)CCC1: ΔE -116 ± 1 kJ/mol, barrier 208 ± 8 kJ/mol  ([1,3] shift of a group)
→ CCC1(C)CCC1=O: ΔE -85 ± 1 kJ/mol, barrier 234 ± 1 kJ/mol
→ CCC1(C)OC12CC2: ΔE 60 ± 1 kJ/mol, barrier 287 ± 1 kJ/mol
→ C=C(CC)C(=C)CO: ΔE -27 ± 1 kJ/mol, barrier 325 ± 8 kJ/mol


# C=NC(=C/CN)/C(C)=C/N
→ C=NC1=C(C)[C@@H](N)[C@H]1CN: ΔE 27 ± 3 kJ/mol, barrier 157 ± 3 kJ/mol  (ring closure (ring of 4))
→ C=NC(/C=C\N)=C(\C)CN: ΔE -9 ± 3 kJ/mol, barrier 166 ± 3 kJ/mol  ([1,5] hydrogen shift)


# CC(C)(C)[NH+]1CC1c1cccs1
→ C=[NH+]C(c1cccs1)C(C)(C)C: ΔE -7 ± 4 kJ/mol, barrier 309 ± 9 kJ/mol